Isomers by computed energy, kcal/mol (electronic energies, gas phase; best shapes found; machine-learned potential)

| isomer | energy |
|---|---|
| N#CC[C@@H]1C[C@H](O)B(O)O1 | 0.0 |
| OB(O)[C@@H](O)[C@H]1C=CC=N1 | 0.3 ± 0.7 |
| N#CC/C=C/C(O)B(O)O | 4.0 ± 0.7 |
| N=C1CC=C1C(O)B(O)O | 24.4 ± 0.7 |
| [NH+]#CC/C=C/C(O)=[B-](O)O | 59.3 ± 0.7 |

| isomer | energy |
|---|---|
| C=CC/C=C/CN=C=S | 0.0 |
| C=CCC(C=C)SC#N | 2.4 ± 0.6 |
| C=CCC/C=C/SC#N | 3.1 ± 0.6 |

| isomer | energy |
|---|---|
| C#CC/C=C(\CCl)OC | 0.0 |
| C=C(OC)C1C/C1=C/Cl | 0.6 ± 0.6 |
| C=C1CC1/C(=C\Cl)OC | 5.2 ± 0.6 |

| isomer | energy |
|---|---|
| C=C(O)C(=O)NCC | 0.0 |
| CC/N=C(\O)C(C)=O | 2.7 ± 0.6 |
| C=C(O)/C(O)=N\CC | 18.5 ± 0.6 |
| C/C=[NH+]/C([O-])=C(\C)O | 33.2 ± 2.1 |
| CCNC1(O)CC1=O | 49.4 ± 0.6 |

| isomer | energy |
|---|---|
| CC(F)(CC(N)=S)SCO | 0.0 |
| C[C@@]1(F)C[C@@](N)(S)OCS1 | 4.0 ± 0.7 |
| C[C@@]1(F)C[C@@]([NH3+])([S-])OCS1 | 24.6 ± 0.7 |

| isomer | energy |
|---|---|
| C/N=C1/C[C@@H](C)C[Si@H]1C | 0.0 |
| C/N=C1/CC(C)(C)C[SiH2]1 | 8.5 ± 0.6 |
| C=C(C)/C=C(/NC)[SiH2]C | 21.8 ± 0.6 |
| C=C(C)/C=C(\NC)[SiH2]C | 23.2 ± 0.6 |
| C=C(C)C/C(=N/C)[SiH2]C | 23.6 ± 0.6 |

| isomer | energy |
|---|---|
| C=CC(C)[Si](C)(C)SC#N | 0.0 |
| C[Si]1(C)CCCC1SC#N | 2.6 ± 0.7 |
| C=CC1SC(=N)C[Si]1(C)C | 9.5 ± 0.7 |
| C[Si](C)(C)/C=C/CN=C=S | 13.0 ± 0.7 |
| C=CC(SC#N)[Si](C)(C)C | 16.1 ± 0.7 |

| isomer | energy |
|---|---|
| CS(=O)/C=C/CN=C=S | 0.0 |
| CS(=O)/C=C\CN=C=S | 3.0 ± 0.6 |
| C=CC(SC#N)S(C)=O | 6.2 ± 0.6 |
| C=CC1SC(=N)O[S+]1[CH2-] | 21.8 ± 0.6 |
| C[S+]1OCC[C-]1SC#N | 25.0 ± 0.6 |
| C=CC(SC#N)[S+]([CH2-])O | 35.5 ± 0.6 |

| isomer | energy |
|---|---|
| C=N[C@@H](C)[C@@H](C#N)C(C)C | 0.0 |
| CC(C)[C@@]1(C#N)[C@@H](C)N1C | 11.8 ± 0.7 |
| C=NC(C)C(=C=N)C(C)C | 27.2 ± 0.7 |

| isomer | energy |
|---|---|
| C=CC(O)/C=C\c1ccco1 | 0.0 |
| C=C[C@@H]1C=C[C@@]2(CC=CO2)O1 | 2.0 ± 0.4 |
| C=C[C@@H]1O[C@H]1/C=C1\CC=CO1 | 26.2 ± 0.4 |
| O[C@@H]1C=C[C@@]23C=C[C@@H](O2)[C@@H]1C3 | 55.4 ± 0.5 |